Calculated relative energies of isomers, kJ/mol (electronic energies, gas phase; best shapes found; ±3 kJ/mol)

| isomer | energy |
|---|---|
| CCCSC(=O)/C=N/C[SiH2]O | 0 |
| CCCSC(=O)C1NC[SiH2]O1 | 8 |
| CCCSC(O)=C=NC[SiH2]O | 138 |